Calculated relative energies of isomers, kcal/mol (gas phase, electronic energies; best shapes found; ±0.8 kcal/mol)

NC(=O)C(N)C(=O)N1CCCC1  0.0
C=CCCNC(=O)C(N)C(N)=O  9.0
C=CCCNC(=O)/C(N)=C(/N)O  20.7
C=CCCN1C(=O)[C@@H](N)[C@]1(N)O  38.4